Computed reactions, easiest found (gas phase, no zero-point energy; relative to separate molecules; ±0.6 kcal/mol)

reaction, barrier, reaction energy (kcal/mol)
C#N.C=C(C)c1ccco1 >> CC1=C2OC=CC2N=CC1  30.1  -5.2
C#N.C=C(C)c1ccco1 >> C=C(CC=N)c1ccco1  32.3  -8.3
C#N.C=C(C)c1ccco1 >> CC1=C2OC=CC2C=NC1  34.4  -3.6
C#N.C=C(C)c1ccco1 >> C=C(C)[C@]12C=C[C@H](N=C1)O2  35.2  18.3
C#N.C=C(C)c1ccco1 >> CC(C)=C1OC=CC1C#N  44.3  -9.0
C#N.C=C(C)c1ccco1 >> C=C(C)C1(C#N)C=CCO1  44.9  -0.5
C#N.C=C(C)c1ccco1 >> C=NCC(=C)c1ccco1  45.2  1.2
C#[N+][O-].O=CCO >> OCC1OC=NO1  14.3  -35.6
C#[N+][O-].O=CCO >> O=C(/C=N\O)CO  35.8  -35.8
C#[N+][O-].O=CCO >> O=CC(O)/C=N\O  44.2  -34.6
C#[N+][O-].O=CCO >> [O-]/[NH+]=C/O/C=C\O  58.5  -1.9
C=P.[SiH3]c1ccco1 >> [SiH3][C@]12C=C[C@H](CP1)O2  8.6  -17.3
C=P.[SiH3]c1ccco1 >> [SiH3][C@]12C=C[C@H](O1)PC2  9.2  -15.7
C=P.[SiH3]c1ccco1 >> CPC1C=COC1=[SiH2]  29.8  9.4
C=P.[SiH3]c1ccco1 >> C=PC1CC=C([SiH3])O1  34.5  -6.8
C=P.[SiH3]c1ccco1 >> C=PC1([SiH3])C=CCO1  38.1  -1.8
C=P.[SiH3]c1ccco1 >> C=PC1([SiH3])CC=CO1  41.4  -3.9
C=C1CC(O)([SiH2]C)N1 >> C[SiH2]C(=O)CC(C)=N  36.0  -17.3
C=C1CC(O)([SiH2]C)N1 >> C=C(N)CC(=O)[SiH2]C  42.3  -14.5